Computed reactions, easiest found (electronic energies, gas phase; products apart; machine-learned potential, ±0.7 kcal/mol)

From CNS[Si@]1(F)[C@H](C)[C@@]1(C)F
  C/C=C(/C)[Si](F)(F)SNC   reaction energy -75.6 kcal/mol; barrier 20.2 kcal/mol
  C=C1[C@@H](C)[Si@@]1(F)SNC.F   reaction energy 15.8 kcal/mol; barrier 62.3 kcal/mol  (loss of hydrogen fluoride)